Lowest calculated barriers found (gas phase, no zero-point energy; reactants and products apart; machine-learned potential)

Reactant: C#[N+][O-].N=C=NC[SiH3]
Product: N=C=NC/C=N\O[SiH3]
Barrier: 54.1 ± 2.1 kcal/mol
Reaction energy: -54.9 ± 0.6 kcal/mol

Reactant: C#[N+][O-].N=C=NC[SiH3]
Product: N#CN.[C-]#[N+]OC[SiH3]
Barrier: 74.4 ± 0.6 kcal/mol
Reaction energy: 12.8 ± 0.6 kcal/mol

Reactant: C=[N+]=[N-].N=C=NCS
Product: N=C1CN=NN1CS
Barrier: 18.3 ± 0.6 kcal/mol
Reaction energy: -29.9 ± 0.6 kcal/mol

Reactant: C=[N+]=[N-].N=C=NCS
Product: SC/N=C1/CN=NN1
Barrier: 18.9 ± 0.6 kcal/mol
Reaction energy: -26.2 ± 0.6 kcal/mol

Reactant: C=[N+]=[N-].N=C=NCS
Product: N#N.N=C1CN1CS
Barrier: 23.1 ± 0.6 kcal/mol
Reaction energy: -41.3 ± 0.6 kcal/mol

Reactant: C=[N+]=[N-].N=C=NCS
Product: N=C1N=NCN1CS
Barrier: 26.7 ± 0.6 kcal/mol
Reaction energy: -37.0 ± 0.6 kcal/mol

Reactant: C=[N+]=[N-].N=C=NCS
Product: SC/N=C1\N=NCN1
Barrier: 29.2 ± 0.6 kcal/mol
Reaction energy: -30.8 ± 0.6 kcal/mol

Reactant: C=[N+]=[N-].N=C=NCS
Product: C=NNSCN=C=N
Barrier: 36.9 ± 0.6 kcal/mol
Reaction energy: -9.2 ± 0.6 kcal/mol

Reactant: C=[N+]=[N-].N=C=NCS
Product: C#[N+]/N=C(/[NH-])NCS
Barrier: 44.3 ± 0.6 kcal/mol
Reaction energy: -2.7 ± 0.6 kcal/mol

Reactant: C=[N+]=[N-].N=C=NCS
Product: C=[N+]([NH-])C(=N)/N=C/S
Barrier: 46.6 ± 0.6 kcal/mol
Reaction energy: 4.2 ± 0.6 kcal/mol

Reactant: C=COC.O=C1C=C(F)C(=O)N1
Product: COC(C)OC1=NC(=O)C(F)=C1
Barrier: 32.7 ± 0.9 kcal/mol
Reaction energy: -1.9 ± 0.8 kcal/mol

Reactant: C=COC.O=C1C=C(F)C(=O)N1
Product: COCCOC1=NC(=O)C=C1F
Barrier: 56.7 ± 0.8 kcal/mol
Reaction energy: 8.2 ± 0.8 kcal/mol

Reactant: C=COC.O=C1C=C(F)C(=O)N1
Product: CO[C@@H]1COC2=C(F)[C@@H]1C(=O)N2
Barrier: 68.1 ± 0.9 kcal/mol
Reaction energy: 50.8 ± 0.8 kcal/mol

Reactant: C=COC.O=C1C=C(F)C(=O)N1
Product: CO[C@@H]1COC2=C[C@]1(F)C(=O)N2
Barrier: 71.9 ± 0.8 kcal/mol
Reaction energy: 51.2 ± 0.8 kcal/mol